Hydrogen transfer between molecules, calculated barrier (electronic energies, gas phase; relative to separate molecules; from a machine-learned potential, ±0.03 eV)

barrier in eV
- C=C(C)CC=N.[CH2-][S+](C)C → C=C(C)/C=C/[NH-].C[S+](C)C: 0.84
- B/C=C\NC.FC(Cl)C(=S)S → BC/C=[NH+]\C.FC(Cl)C(=S)[S-]: 0.37
- N=C=NC[N+](=O)[O-].[CH2-][S+](C)C → C[S+](C)C.[N-]=C=NC[N+](=O)[O-]: -0.30
- CC(C)=CN=O.CO/C=C/S → CC(C)=C[NH+]=O.CO/C=C/[S-]: 0.39